Isomers by computed energy, kcal/mol (electronic energies, gas phase; best shapes found; ±0.4 kcal/mol)

isomer,energy
COC1=CC(C)OC1(C)C,0.0
COC1=CCCOC1(C)C,1.7
COC(CC(C)=O)=C(C)C,1.7
C=C/C=C(/OC)C(C)(C)O,13.3